Calculated barriers (gas phase, no zero-point energy; from a machine-learned potential, ±0.02 eV)

{"reactant": "CC(C)=C(Br)OPO", "reactions_ev": [{"product": "CC(C)C(=O)Br.O=P", "barrier": 1.28}, {"product": "CC(C)=C=O.OPBr", "barrier": 1.81}]}